Isomers, calculated energies in kcal/mol (gas phase, no zero-point energy; best shapes found; from a machine-learned potential)

NC=C=C=C(O)C=O < NCC#CC(O)=C=O < O=CC(O)=C=C1CN1
0, 10 ± 1, 15 ± 1

---

C=C1C(=N)SCC1N < C=C(C#N)C(N)CS < N=C=C1CSCC1N < C=C1[C]NSCC1N
0, 6 ± 1, 17 ± 1, 50 ± 1

---

N#COC1=CN=C=C1 < N#COC1=C=CN=C1 < N#COc1c#c[nH]c1 < N#COC1=C2C=NC21
0, 4 ± 2, 18 ± 2, 45 ± 2

---

CC1=CCC(=O)NC1 < CC1=CCC(O)=NC1 ≈ CC1C=NC(=O)CC1 < C/C=C(/C)CN=C=O < C=CC(C)CN=C=O < C/C(C=N)=C/CC=O < CC1=CC=C([O-])[NH2+]C1 < CC1=CCC(O)=[NH+][CH-]1
0, 9 ± 1, 9 ± 1, 15 ± 1, 17 ± 1, 32 ± 1, 36 ± 1, 50 ± 1

---

CNc1nc(C)cn1C < C/N=C1\N=C(C)CN1C < C=C1CN(C)/C(=N/C)N1 < C=NC1=NC(C)CN1C < C/N=C1\[N-]C(C)C=[N+]1C < C=[N+]1CC(C)[N-]/C1=N\C
0, 11 ± 1, 15 ± 1, 19 ± 1, 40 ± 1, 48 ± 1

---

CC[C@]1(F)CCC[C@H]1OC < CC[C@H]1[C@@H](F)CC[C@H]1OC < C=C[C@@H](OC)[C@](C)(F)CC
0, 2 ± 1, 15 ± 1